Fc1ccc(C2C=CCC2)cc1 with 9 partners: lowest computed barriers found (gas phase, no zero-point energy; relative to separate molecules; closed-shell steps only; ±1.1 kcal/mol)

| partner | products | barrier (kcal/mol) | reaction energy (kcal/mol) |
|---|---|---|---|
| ozone | Fc1ccc([C@H]2CC[C@H]3OOO[C@H]32)cc1 | 2.1 | -59.7 |
| diazomethane | Fc1ccc([C@H]2CC[C@@H]3N=NC[C@@H]32)cc1 | 17.8 | -38.5 |
| phosphaethene | Fc1ccc([C@H]2CC=C[C@@H]2CP)cc1 | 21.1 | -25.4 |
| nitric acid | ON1O[C@H]2[C@H](CC[C@@H]2c2ccc(F)cc2)O1 | 28.8 | -10.8 |
| acetic acid | CC(=O)O[C@H]1CCC[C@@H]1c1ccc(F)cc1 | 34.4 | -14.8 |
| hydrogen fluoride | Fc1ccc([C@H]2CC[C@@H](F)C2)cc1 | 43.5 | -13.9 |
| formic acid | OC(O)C1C=C(c2ccc(F)cc2)CC1 | 43.9 | -7.5 |
| hydrogen sulfide | Fc1ccc([C@H]2CC[C@@H](S)C2)cc1 | 44.6 | -19.2 |
| hydroxylamine | NO[C@H]1CCC[C@@H]1c1ccc(F)cc1 | 52.5 | -16.2 |